Retro-[2+2] cycloaddition, calculated (gas phase, electronic energies; products apart; closed-shell steps only)

(barrier, reaction energy; kcal/mol)
C[C@@]1(Cl)C[C@H](F)N1 | C=C(C)Cl.N=CF | 65 ± 2 | +14 ± 1
CCC1(C(C)=O)CCO1 | C=C.CCC(=O)C(C)=O | 66 ± 1 | +7 ± 1
CO[C@@H]1C[C@@H](F)N1 | C=COC.N=CF | 67 ± 2 | +13 ± 1
O[C@H]1C[C@H](F)C1 | C=CF.C=CO | 68 ± 2 | +21 ± 1
CC1=CC2(CCO2)CC1 | C=C1C=C(C)CC1.C=O | 50 ± 2 | +10 ± 1
CC1=NOC1O | CC#N.O=CO | 37 ± 2 | -56 ± 1
CSC1(Cl)ONN1Cl | CSC(=O)Cl.N=NCl | 25 ± 1 | -58 ± 1
C[C@@H]1CC[C@@H]1OC=O | C=CC.C=COC=O | 67 ± 2 | +27 ± 1
CC/C(C)=C1\NOC1N | CCC(C)=C=N.NC=O | 36 ± 2 | -36 ± 1
C[C@@H](CN)[C@@H](C)C1=C(N)CO1 | C=O.C[C@@H](C#CN)[C@@H](C)CN | 72 ± 1 | +23 ± 1